Calculated reactions, lowest barriers found (gas phase, electronic energies; products apart; closed-shell steps only)

**C=C[C@H](F)[C@@H](C)Cl**
- C=C/C(F)=C/C.Cl: activation energy 2.61 ± 0.02 eV   reaction energy 0.58 ± 0.02 eV  (loss of hydrogen chloride)
- C=CC(F)C=C.Cl: activation energy 2.66 ± 0.02 eV   reaction energy 0.94 ± 0.02 eV  (loss of hydrogen chloride)
- C=C/C=C(/C)Cl.F: activation energy 2.69 ± 0.02 eV   reaction energy 0.33 ± 0.02 eV  (loss of hydrogen fluoride)
- C/C=C/F.C=CCl: activation energy 2.80 ± 0.02 eV   reaction energy 1.20 ± 0.02 eV
- C/C=C\F.C=CCl: activation energy 2.91 ± 0.02 eV   reaction energy 1.18 ± 0.02 eV
- C=C=CC(C)Cl.F: activation energy 3.16 ± 0.02 eV   reaction energy 1.04 ± 0.02 eV  (loss of hydrogen fluoride)
- C=CC(F)CCCl: activation energy 3.39 ± 0.02 eV   reaction energy 0.03 ± 0.02 eV

* * *

**CC(C)/C(=C\CO)CS**
- CC(C)C1(CCO)CS1: activation energy 2.29 ± 0.03 eV   reaction energy -0.29 ± 0.03 eV
- C=CC(CS)=C(C)C.O: activation energy 2.93 ± 0.03 eV   reaction energy 0.26 ± 0.03 eV  (loss of water)
- CC(C)[C@H](CS)[C@@H]1CO1: activation energy 3.18 ± 0.03 eV   reaction energy 0.42 ± 0.03 eV
- C=C=C(CS)C(C)C.O: activation energy 3.34 ± 0.03 eV   reaction energy 0.83 ± 0.03 eV  (loss of water)
- C=C/C(=C\S)C(C)C.O: activation energy 3.42 ± 0.03 eV   reaction energy 0.25 ± 0.03 eV  (loss of water)
- C=S.CC(C)/C=C\CO: activation energy 3.48 ± 0.03 eV   reaction energy 1.18 ± 0.03 eV

* * *

**[SiH3]CC1CN1**
- [CH2-]/[NH+]=C\C[SiH3]: activation energy 2.20 ± 0.02 eV   reaction energy 0.85 ± 0.02 eV  (ring opening)
- C=CCN[SiH3]: activation energy 2.54 ± 0.02 eV   reaction energy -0.91 ± 0.02 eV
- N=CCC[SiH3]: activation energy 2.62 ± 0.09 eV   reaction energy -0.68 ± 0.02 eV
- C/N=C/C[SiH3]: activation energy 2.90 ± 0.02 eV   reaction energy -0.58 ± 0.02 eV
- C=CNC[SiH3]: activation energy 3.01 ± 0.02 eV   reaction energy -0.28 ± 0.02 eV
- [SiH3]NC1CC1: activation energy 3.10 ± 0.09 eV   reaction energy -0.72 ± 0.02 eV
- NCC1C[SiH2]1: activation energy 3.20 ± 0.09 eV   reaction energy -0.02 ± 0.02 eV
- C1=NC1.C[SiH3]: activation energy 4.85 ± 0.02 eV   reaction energy 1.28 ± 0.02 eV

* * *

**C=CC1(C)CC(=O)C=NC1=O**
- CC1=CCC(N=C=O)C(=O)C1: activation energy 1.47 ± 0.03 eV   reaction energy -0.99 ± 0.03 eV  ([3,3] sigmatropic shift)
- C=C1[C@H]2NC(=O)[C@]1(C)CC2=O: activation energy 3.42 ± 0.09 eV   reaction energy -0.77 ± 0.03 eV
- C=C[C@]1(C)[C@H]2C(=O)C=N[C@]21O: activation energy 3.47 ± 0.04 eV   reaction energy 0.97 ± 0.03 eV
- C=C[C@]12CC(=O)C=N[C@@]1(O)C2: activation energy 3.48 ± 0.09 eV   reaction energy 0.92 ± 0.03 eV
- C[C@]12CC(=O)[C@@H]3N=C1OC[C@@H]32: activation energy 3.55 ± 0.09 eV   reaction energy 2.50 ± 0.03 eV

* * *

**C[C@H](CCN)[C@H](Br)CCl**
- Br.CC(/C=C/Cl)CCN: activation energy 2.52 ± 0.03 eV   reaction energy 1.00 ± 0.03 eV  (loss of hydrogen bromide)
- C=C(Br)C(C)CCN.Cl: activation energy 2.88 ± 0.03 eV   reaction energy 0.81 ± 0.03 eV  (loss of hydrogen chloride)
- C=C[C@@H](C)[C@H](Br)CCl.N: activation energy 3.16 ± 0.03 eV   reaction energy 0.65 ± 0.03 eV  (loss of ammonia)
- C=N.CC(C)C(Br)CCl: activation energy 3.83 ± 0.09 eV   reaction energy 0.91 ± 0.03 eV

* * *

**C=CN1[SiH2]C(=C)C1(Cl)CC**
- C=C/N=C(\CC)C(=C)[SiH2]Cl: activation energy 0.83 ± 0.03 eV   reaction energy -1.05 ± 0.03 eV
- CC/C(Cl)=C1\CCC=N[SiH2]1: activation energy 2.44 ± 0.03 eV   reaction energy -0.80 ± 0.03 eV  ([3,3] sigmatropic shift)

* * *

**C=C=C1/C(=C/P)C[C@H](C)[C@@H]1S**
- C=C[C@]12S[C@H]1[C@@H](C)C/C2=C\P: activation energy 1.92 ± 0.09 eV   reaction energy -0.70 ± 0.03 eV
- C[C@H]1CC2=C(C=C[C@@H]2P)[C@H]1S: activation energy 2.97 ± 0.03 eV   reaction energy -1.18 ± 0.03 eV

* * *

**COC1CNOCO1**
- COC(CN)OC=O: activation energy 2.53 ± 0.09 eV   reaction energy -2.02 ± 0.02 eV
- CO[C@H]1OCO[C@H]1N: activation energy 3.30 ± 0.02 eV   reaction energy -1.59 ± 0.02 eV
- CO/C=C/NOCO: activation energy 3.42 ± 0.02 eV   reaction energy 0.65 ± 0.02 eV
- CO/C=C\NOCO: activation energy 3.43 ± 0.02 eV   reaction energy 0.65 ± 0.02 eV
- COCONCC=O: activation energy 3.47 ± 0.02 eV   reaction energy 0.35 ± 0.02 eV